Isomers by computed energy, kJ/mol (gas phase, electronic energies; best shapes found; from a machine-learned potential, ±3 kJ/mol)

CCC1(O)CCN=C1C  0
CCC1=CCNC(C)O1  28
C/C=N/CCC(=O)CC  30
C/C=C1/CCNC(C)O1  39
C/C=N/C/C=C(\O)CC  62

FCC1=C2CC=C2O[C]1  0
C=C1C=C1OC#CCF  75
FCC#COC1=CC=C1  95
FC/C=C1\O[C@@]12C1=C[C@H]12  104
FCC#COC1=C2CC21  149

CCC(=O)SCN  0
CCC1(O)NCS1  73
C/C=C(\O)SCN  82
CCC(=O)[NH2+]C[S-]  144

C#C[Si@@H]1O[C@H](C)OC1(C)C  0
C#C[C@@H]1O[Si@H](C)C(C)(C)O1  48
C#C[SiH](C)C(C)(C)OC=O  60
CC1=C[SiH]1C(C)(C)OC=O  117
C[Si]1=C=COCOC1(C)C  271
C[Si]1=C=CC(O)OC1(C)C  275

CC1(N)CC(=N)CS1  0
CC1(N)CC(N)=CS1  5
C=C(N)CSC(C)=N  43
CC(=N)CC(=N)CS  46

C[C@@H]1N=C(N)O[C@@H]1C  0
C[C@H](NC#N)[C@@H](C)O  68
C[C@H](N=C=N)[C@@H](C)O  83